Easiest reactions found, calculated (gas phase, electronic energies; products apart; closed-shell steps only; machine-learned potential)

From CC1=C(Cl)CC(C)CO1

| product | reaction energy (eV) | barrier (eV) |
|---|---|---|
| C=C(C)CC(Cl)C(C)=O | 0.13 ± 0.03 | 3.06 ± 0.03 |
| C=C=C(Cl)CC(C)CO | 1.47 ± 0.03 | 3.65 ± 0.03 |
| CC1=C=CC(C)CO1.Cl | 2.55 ± 0.03 | 3.82 ± 0.03 |
| C=CCC(C)(Cl)C(C)=O | 0.15 ± 0.03 | 3.96 ± 0.09 |

* * *

From CP(C)[C@H]1CC[C@@H](C(N)=O)C1=O

| product | reaction energy (eV) | barrier (eV) |
|---|---|---|
| CP(C)C1CCC=C1O.N=C=O | 1.38 ± 0.04 | 1.93 ± 0.04 |
| CP(C)[C@H]1CC[C@@H](C(=N)O)C1=O | 0.62 ± 0.04 | 2.13 ± 0.04 |
| CP(C)C1CC/C(=C(/N)O)C1=O | 0.46 ± 0.04 | 2.60 ± 0.04 |
| CP(C)C1CCC(C(N)=O)=C1O | 0.06 ± 0.04 | 2.91 ± 0.04 |
| CP(C)C1=C(O)C(C(N)=O)CC1 | 0.32 ± 0.04 | 3.22 ± 0.04 |
| C=PC.NC(=O)C1CCCC1=O | 1.38 ± 0.04 | 3.96 ± 0.04 |

* * *

From N/C=C(/N)C1(F)CO1

| product | reaction energy (eV) | barrier (eV) |
|---|---|---|
| N=C/C(N)=C(/F)CO | -0.61 ± 0.02 | 0.93 ± 0.02 |
| NC/C(N)=C(/F)C=O | -0.95 ± 0.02 | 2.73 ± 0.09 |
| CO/C(F)=C(\N)C=N | -0.30 ± 0.02 | 2.73 ± 0.03 |

* * *

From CCC1C=C=C(OC)SN1

| product | reaction energy (eV) | barrier (eV) |
|---|---|---|
| C#CC(=S)OC.CCC=N | 0.14 ± 0.03 | 1.52 ± 0.04 |